Retro-[4+2] cycloaddition, calculated barrier (gas phase, electronic energies; closed-shell steps only)

(barrier; kcal/mol)
CN1C(F)=C=NCC1Cl | C/N=C(\F)C#N.C=CCl | 27.8 ± 0.6
CC1=C=COC(O)C1 | C#CC(=C)C.O=CO | 30.9 ± 0.3
NC1=C=C(Cl)COC1N | C=O.N/C=C(\N)C#CCl | 34.5 ± 0.6
CC1=C=COC(O)C1 | C=CO.CC#CC=O | 35.6 ± 0.3
CC1(C)CC=C=CO1 | C#CC=C.CC(C)=O | 37.0 ± 0.3
CC1=C(C)C(O)SCO1 | C=S.CC(=O)/C(C)=C\O | 39.1 ± 0.6
CC1CC=C=C(F)N1 | C#CC(=N)F.C=CC | 42.5 ± 0.6
CCC1=C2C(=O)O[C@@H](C)[C@@H]12 | CC=O.CCC1=CC1=C=O | 52.9 ± 0.4
CC[C@@H]1SC(F)=CC(=O)[C@H]1C | C/C=C/CC.O=C=CC(F)=S | 57.3 ± 0.8
CC1N=C(OC=S)CNO1 | C=C(/N=C/C)OC=S.N=O | 62.8 ± 0.7
CC[C@@H]1SC(F)=CC(=O)[C@H]1C | C/C=C\CC.O=C=CC(F)=S | 63.2 ± 0.8
CC1=CC[C@@H]2O[C@H](N)[C@@H]2C1 | C=CC(=C)C.NC1C=CO1 | 74.6 ± 0.7